Isomers, calculated energies in kcal/mol (gas phase, electronic energies; best shapes found; ±0.7 kcal/mol)

CC(=O)OC(=O)/C=C(/[O-])O  0.0
CC(=O)OC(=O)CC(=O)[O-]  5.7
CC1([O-])OC(=O)CC(=O)O1  6.7
CC(=O)OC(=O)/C=C(\[O-])O  9.2

CC1=NCC(O)C(N)=C1O  0.0
CC1=NC=C(O)[C@@H](N)[C@@H]1O  4.2
CC1=C(O)[C@H](N)[C@@H](O)C=N1  5.2
CC(=N/C=C\O)/C(O)=C/N  15.9
CC1=NC[C@H](O)[C@H]2N[C@@]12O  17.8
CC1=NC[C@@]2(O)[C@@H](N)[C@@]12O  19.4
CC(=C=O)/N=C\C(O)CN  32.6